Partners for C#CC1CO1: lowest computed barriers found (electronic energies, gas phase; relative to separate molecules; machine-learned potential, ±0.5 kcal/mol)

barrier and reaction energy in kcal/mol
dimethylborane → CB(C)/C=C/C1CO1   4   -53
hydrogen bromide → C#CC(Br)CO   24   -33
methanethiol → CSC=C=CCO   29   -38
methyl vinyl ether → COCCC=C=C1CO1   33   -13
hydrogen cyanide → N=CC=C=C1CO1   36   -4
aniline → C=C([C@@H]1C=CC=CC1=N)[C@@H]1CO1   37   -13
trimethylamine → C#CC(C[O-])[N+](C)(C)C   41   +8
imidazole → C(=CC1CNC=N1)=C1CO1   45   +4
silane → [SiH3]/C=C/C1CO1   51   -47